Lowest calculated barriers found (gas phase, no zero-point energy; reactants and products apart; closed-shell steps only; machine-learned potential)

Reactant: O=S(=O)(Cl)Cc1ccncc1.S
Product: O=S(O)(S)(Cl)Cc1ccncc1
Barrier: 43.2 ± 0.9 kcal/mol
Reaction energy: 37.3 ± 0.8 kcal/mol

Reactant: O=S(=O)(Cl)Cc1ccncc1.S
Product: Cl.O=S=O.SCc1ccncc1
Barrier: 58.1 ± 0.8 kcal/mol
Reaction energy: -1.5 ± 0.9 kcal/mol

Reactant: O=S(=O)(Cl)Cc1ccncc1.S
Product: O=S(=O)(Cl)C[C@H]1C=CN=C[C@@H]1S
Barrier: 67.1 ± 0.8 kcal/mol
Reaction energy: 15.5 ± 0.8 kcal/mol

Reactant: COCCN(C)C(C)=O
Product: C=C(O)N(C)CCOC
Barrier: 67.2 ± 0.6 kcal/mol
Reaction energy: 25.9 ± 0.6 kcal/mol

Reactant: COCCN(C)C(C)=O
Product: C=C([O-])[NH+](C)CCOC
Barrier: 75.4 ± 0.6 kcal/mol
Reaction energy: 35.8 ± 0.6 kcal/mol

Reactant: COCCN(C)C(C)=O
Product: C=COC.CNC(C)=O
Barrier: 84.9 ± 0.6 kcal/mol
Reaction energy: 14.7 ± 0.6 kcal/mol

Reactant: COCCN(C)C(C)=O
Product: C=NCCOC.C[C]O
Barrier: 91.8 ± 0.6 kcal/mol
Reaction energy: 89.6 ± 0.6 kcal/mol

Reactant: COCCN(C)C(C)=O
Product: C=NCCOC.CC=O
Barrier: 93.1 ± 0.6 kcal/mol
Reaction energy: 38.7 ± 0.6 kcal/mol

Reactant: COCCN(C)C(C)=O
Product: CCCOC.CN=C=O
Barrier: 112.4 ± 0.7 kcal/mol
Reaction energy: 13.5 ± 0.6 kcal/mol

Reactant: C=CC=C.NCCS(=O)(=O)Cl
Product: C/C=C\CC(N)CS(=O)(=O)Cl
Barrier: 43.8 ± 2.1 kcal/mol
Reaction energy: -24.4 ± 0.8 kcal/mol

Reactant: C=CC=C.NCCS(=O)(=O)Cl
Product: C=CC(C)OS(=O)(Cl)=CCN
Barrier: 54.5 ± 0.8 kcal/mol
Reaction energy: 30.3 ± 0.8 kcal/mol

Reactant: C=CC=C.NCCS(=O)(=O)Cl
Product: C=CCCOS(=O)(Cl)=CCN
Barrier: 70.7 ± 0.9 kcal/mol
Reaction energy: 32.0 ± 0.8 kcal/mol

Reactant: C=CC=C.NCCS(=O)(=O)Cl
Product: C=CCCC(N)CS(=O)(=O)Cl
Barrier: 82.5 ± 0.8 kcal/mol
Reaction energy: -22.7 ± 0.8 kcal/mol

Reactant: C=CC=C.NCCS(=O)(=O)Cl
Product: C=C[C@H](C)[C@H](CN)S(=O)(=O)Cl
Barrier: 83.2 ± 0.8 kcal/mol
Reaction energy: -20.3 ± 0.8 kcal/mol